Computed reactions and barriers (gas phase, electronic energies; reactants and products apart; closed-shell steps only)

reactant: C=NCc1ccc([C:1]#[N:2])cc1.[OH2:3]
product: C=NCc1ccc([C:1](=[NH:2])[OH:3])cc1
bonds: broken O3–H4; formed C1–O3, N2–H4
barrier: 55.5 ± 0.8 kcal/mol
reaction energy: -9.0 ± 0.8 kcal/mol

reactant: C=NC[c:1]1ccc(C#N)c[cH:2]1.[OH2:3]
product: C=NC[C:1]1([OH:3])C=CC(C#N)=C[CH2:2]1
bonds: broken O3–H4; formed C1–O3, C2–H4
barrier: 67.7 ± 0.8 kcal/mol
reaction energy: 18.5 ± 0.8 kcal/mol

reactant: C=NCc1cc[c:1](C#N)[cH:2]c1.[OH2:3]
product: C=NCC1=C[CH2:2][C:1](C#N)([OH:3])C=C1
bonds: broken O3–H4; formed C1–O3, C2–H4
barrier: 77.1 ± 0.9 kcal/mol
reaction energy: 25.0 ± 0.8 kcal/mol

reactant: C/N=C/[CH2:1]C#[N:2].CN(C)[CH:4]=[CH2:3]
product: C/N=C/[CH:1]=C=[N:2][CH:4](N(C)C)[CH3:3]
bonds: broken C1–H5; formed N2–C4, H5–C3
barrier: 24.7 ± 0.8 kcal/mol
reaction energy: 2.4 ± 0.8 kcal/mol

reactant: CP(C)[CH3:3].FC(F)C[N:2]=[CH2:1]
product: CP(C)[CH2:3][CH2:1][NH:2]CC(F)F
bonds: broken C3–H4; formed C1–C3, N2–H4
barrier: 63.8 ± 2.1 kcal/mol
reaction energy: -17.4 ± 0.7 kcal/mol

reactant: C=N[CH2:1]C(F)F.C[P:2](C)[CH3:3]
product: C=N[CH:1](C(F)F)[P:2](C)C.[CH4:3]
bonds: broken C1–H4, P2–C3; formed C1–P2, H4–C3
barrier: 100.5 ± 0.8 kcal/mol
reaction energy: -1.5 ± 0.7 kcal/mol

reactant: FC(F)(F)CCCCC(N=[N+]=[N-:2])=[O:1]
product: FC(F)(F)CCCCc1nn[n:2][o:1]1
bonds: formed O1–N2
barrier: 18.4 ± 0.9 kcal/mol
reaction energy: 13.6 ± 0.9 kcal/mol

reactant: [N-]=[N+:4]=[N:3][C:2](=O)[CH2:1]CCCC(F)(F)F
product: N#[N:4].O=[C:2]=[N:3][CH2:1]CCCC(F)(F)F
bonds: broken C1–C2, N3–N4; formed C1–N3
barrier: 27.5 ± 0.9 kcal/mol
reaction energy: -52.2 ± 0.9 kcal/mol

reactant: O=[C:2]([CH2:1]CCCC(F)(F)F)[N:3]=[N+]=[N-:4]
product: O=[C:2]=[CH:1]CCCC(F)(F)F.[N+](=[N-:3])=[NH:4]
bonds: broken C1–H5, C2–N3; formed N4–H5
barrier: 59.7 ± 0.9 kcal/mol
reaction energy: 35.7 ± 0.9 kcal/mol

reactant: O=[C:2](N=[N+]=[N-:3])[CH2:1]CCCC(F)(F)F
product: O=[C:2]=N/N=[N:3]\[CH2:1]CCCC(F)(F)F
bonds: broken C1–C2; formed C1–N3
barrier: 75.6 ± 0.9 kcal/mol
reaction energy: 17.6 ± 0.9 kcal/mol

reactant: [N-]=[N+]=NC(=O)CCC[CH2:1][C:2](F)(F)[F:3]
product: [FH:3].[N-]=[N+]=NC(=O)CCC[CH:1]=[C:2](F)F
bonds: broken C1–H4, C2–F3; formed F3–H4
barrier: 76.2 ± 0.9 kcal/mol
reaction energy: 32.0 ± 0.9 kcal/mol

reactant: Fc1ccc([CH2:3]/[N:2]=[CH:1]/c2ccco2)[cH:4]c1
product: FC1=C[CH2:4]C(=[CH2:3])C=C1.c1coc([C:1]#[N:2])c1
bonds: broken C1–H5, N2–C3; formed C4–H5
barrier: 61.9 ± 1.1 kcal/mol
reaction energy: 35.3 ± 1.1 kcal/mol

reactant: Fc1cc[c:3]([CH2:2]/N=[CH:1]/c2ccco2)[cH:4]c1
product: FC1=C[C@@H:4]2[C@H:1](c3ccco3)N=[CH:2][C@@H:3]2C=C1
bonds: broken C2–H5; formed C1–C4, C3–H5
barrier: 76.8 ± 1.1 kcal/mol
reaction energy: 16.1 ± 1.1 kcal/mol

reactant: CCC(C)/C([OH:1])=[N:2]\C
product: CCC(C)C(=[O:1])[NH:2]C
bonds: broken O1–H3; formed N2–H3
barrier: 31.3 ± 0.6 kcal/mol
reaction energy: -14.2 ± 0.6 kcal/mol

reactant: C[CH:1](F)C1=[CH:2]OO1.O=CP(F)[CH:4]=[CH2:3]
product: C/[C:1](F)=C1\OO[C@@H:2]1[C@@H:4](P(F)C=O)[CH3:3]
bonds: broken C1–H5; formed C2–C4, H5–C3
barrier: 33.7 ± 0.9 kcal/mol
reaction energy: -28.7 ± 0.9 kcal/mol

reactant: C=CP(F)[CH:3]=[O:4].C[CH:1](F)C1=[CH:2]OO1
product: C=CP(F)[CH2:3][O:4][CH:2]1OO/C1=[C:1](\C)F
bonds: broken C1–H5; formed C2–O4, H5–C3
barrier: 36.9 ± 0.9 kcal/mol
reaction energy: -16.3 ± 0.9 kcal/mol

reactant: C[C@H]1C[CH2:1][C@H:2]([OH:3])P1C
product: CC1C[CH:1]=[CH:2]P1C.[OH2:3]
bonds: broken C1–H4, C2–O3; formed O3–H4
barrier: 64.0 ± 0.6 kcal/mol
reaction energy: 8.3 ± 0.6 kcal/mol

reactant: C[C@H]1CC[C@H:1]([OH:2])[P:3]1[CH3:4]
product: CC(CC[CH:1]=[O:2])[PH:3][CH3:4]
bonds: broken C1–P3, O2–H5, C4–H6; formed P3–H6, C4–H5
barrier: 76.4 ± 0.6 kcal/mol
reaction energy: 9.6 ± 0.6 kcal/mol

reactant: C[C@H]1C[CH2:1][C@H:2]([OH:3])P1C
product: CC(C[CH3:1])P(C)[CH:2]=[O:3]
bonds: broken C1–C2, O3–H4; formed C1–H4
barrier: 85.7 ± 0.6 kcal/mol
reaction energy: 8.2 ± 0.6 kcal/mol